Calculated reaction energies (gas phase, electronic energies; relative to separate molecules; products apart, ions in contact; closed-shell steps only)

C[C@@H]([C@H](C)C=C=NN)[C@@H](C)O
→ C.C[C@H](C=O)[C@H](C)C=C=NN: ΔE = 0.35 ± 0.03 eV
CCC([SiH2]PN)C(C)=S
→ CC[C@@H]1[SiH2]P(N)S[C@@H]1C: ΔE = -1.23 ± 0.03 eV
→ C=C(S)C(CC)[SiH2]PN: ΔE = 0.28 ± 0.03 eV
→ CC[C@@H](C(C)=S)[Si@H](N)P: ΔE = -0.91 ± 0.03 eV
→ C.CCC1[SiH2]P(=[NH2+])=C1[S-]: ΔE = 0.34 ± 0.03 eV
C[C@@]12CCC[C@@H]1NCC2
→ C[C@]12[CH-]C[NH2+][C@H]1CCC2: ΔE = 3.02 ± 0.03 eV
→ C=CCC1(C)[CH-][NH2+]CC1: ΔE = 3.35 ± 0.03 eV
→ CCCC1(C)C=NCC1: ΔE = 0.41 ± 0.03 eV
→ CC1CCC/C=N\CC1: ΔE = 0.61 ± 0.03 eV
→ C=NC1CCCC1(C)C: ΔE = 0.58 ± 0.03 eV
C/N=C(\N)C(=O)NO
→ C/N=C(N)/C(O)=N\O: ΔE = 0.65 ± 0.02 eV
→ CNC(N)=C=O.N=O: ΔE = 3.37 ± 0.09 eV
C/C=[O+]\COC
→ C=O.C=[O+]CC: ΔE = 0.47 ± 0.01 eV
→ CC1OC[O+]1C: ΔE = 0.74 ± 0.01 eV
→ C[O+]1CCOC1: ΔE = 0.20 ± 0.01 eV
→ CC1=[O+]COC1.[H][H]: ΔE = 0.53 ± 0.01 eV
→ C=[O+]C.C[C]O: ΔE = 2.99 ± 0.01 eV
C/N=C/C(N)=C(C)C
→ CN1C=C(N)C1(C)C: ΔE = 1.01 ± 0.03 eV
→ C/N=C/C1NC1(C)C: ΔE = 0.68 ± 0.02 eV
C=CC(C)(C(C)=S)N(C)C
→ C/C=C(\C)C(C)=S.C=NC: ΔE = 0.26 ± 0.03 eV
→ C=C[C@@]1(C)[C@@H](C)SCN1C: ΔE = -0.73 ± 0.03 eV
→ C=C1SCCC1(C)N(C)C: ΔE = -0.79 ± 0.03 eV
→ C=CC(=C)C(C)=S.CNC: ΔE = 0.65 ± 0.03 eV
CC(=O)OCS.[CH2-][S+](C)C
→ CC(=O)OC[S-].C[S+](C)C: ΔE = -0.85 ± 0.03 eV
→ C[S+](C)CC(C)([O-])OCS: ΔE = -0.26 ± 0.03 eV